Calculated start, saddle point and product (gas phase, electronic energies; from a machine-learned potential, ±0.03 eV)

COC(C)(N=N)C1=CC1 → C[OH+]/C(C)=C1\[CH-]C1.N#N (loss of nitrogen)

19
reactant, positions in Å
C -0.26 1.09 1.81
O -0.20 1.37 0.42
C -0.35 0.28 -0.44
C -1.67 -0.47 -0.24
N -0.38 0.78 -1.86
N -0.26 2.00 -2.04
C 0.81 -0.64 -0.36
C 1.98 -0.94 0.09
C 1.38 -1.94 -0.87
H -1.27 0.81 2.12
H 0.43 0.29 2.08
H 0.02 2.00 2.32
H -2.49 0.24 -0.31
H -1.77 -1.21 -1.03
H -1.69 -0.97 0.72
H -0.15 2.49 -1.13
H 2.83 -0.71 0.71
H 0.99 -2.87 -0.48
H 1.74 -1.98 -1.89

19
transition state, 1.25 eV above the reactant
C -0.75 1.31 1.77
O -0.01 1.15 0.55
C -0.16 -0.05 -0.21
C -1.51 -0.68 -0.18
N -0.37 1.25 -1.98
N -0.38 2.30 -1.53
C 1.04 -0.76 -0.35
C 2.34 -0.89 -0.29
C 1.60 -2.00 -0.99
H -1.81 1.23 1.58
H -0.41 0.55 2.46
H -0.50 2.31 2.14
H -2.29 0.02 -0.48
H -1.51 -1.48 -0.92
H -1.79 -1.12 0.78
H -0.18 1.99 -0.17
H 3.30 -0.50 -0.03
H 1.46 -2.95 -0.49
H 1.62 -2.06 -2.07

19
product, 0.73 eV relative to the reactant
C -0.25 1.32 1.56
O 0.07 1.24 0.15
C -0.07 -0.17 -0.61
C -1.45 -0.68 -0.34
N -1.52 2.78 -3.19
N -1.24 2.61 -2.14
C 1.02 -0.92 -0.14
C 2.19 -1.14 0.41
C 1.58 -2.31 -0.30
H -1.32 1.17 1.71
H 0.32 0.53 2.03
H 0.07 2.30 1.92
H -2.23 -0.02 -0.74
H -1.54 -1.62 -0.88
H -1.69 -0.90 0.71
H -0.44 1.87 -0.38
H 3.08 -0.74 0.86
H 1.15 -3.13 0.27
H 1.94 -2.59 -1.29

Bond lengths, start to saddle to product (Å; atoms in order): C3-N5 1.50, 2.20, 4.17; N6-H16 1.04, 1.41, 2.07; O2-H16 1.92, 1.13, 0.96